Lowest calculated barriers found (gas phase, electronic energies; reactants and products apart; from a machine-learned potential)

From N=CCc1ccco1
- C#N.C=C1CC=CO1: barrier 212 ± 2 kJ/mol, reaction energy +106 ± 2 kJ/mol  (loss of hydrogen cyanide)
- C1=CC2(CC=N2)OC1: barrier 325 ± 2 kJ/mol, reaction energy +110 ± 2 kJ/mol
- N=CC=C=C/C=C\O: barrier 350 ± 2 kJ/mol, reaction energy +133 ± 2 kJ/mol
- N/C=C/c1ccco1: barrier 359 ± 2 kJ/mol, reaction energy -13 ± 2 kJ/mol  ([1,3] hydrogen shift)
- N=C/C=C1/C=CCO1: barrier 364 ± 2 kJ/mol, reaction energy +34 ± 2 kJ/mol  ([1,5] hydrogen shift)
- N=C1CC12C=CCO2: barrier 401 ± 2 kJ/mol, reaction energy +181 ± 2 kJ/mol
- C#N.Cc1ccco1: barrier 408 ± 3 kJ/mol, reaction energy +29 ± 2 kJ/mol  (loss of hydrogen cyanide)


From BrCC1=CCC1.CSCCCP
- CSCCCPC1(CBr)CCC1: barrier 170 ± 4 kJ/mol, reaction energy -121 ± 4 kJ/mol  (addition)
- CSCCCP[C@H]1CC[C@@H]1CBr: barrier 293 ± 4 kJ/mol, reaction energy -126 ± 4 kJ/mol  (addition)
- CSCC(CP)C1(CBr)CCC1: barrier 364 ± 4 kJ/mol, reaction energy -103 ± 4 kJ/mol  (addition)


From COC(C)=N.F
- CC(=N)F.CO: barrier 210 ± 2 kJ/mol, reaction energy +36 ± 2 kJ/mol
- CC(N)=O.CF: barrier 230 ± 2 kJ/mol, reaction energy -32 ± 2 kJ/mol


From B1NO1.C#C/C(C)=C/N
- C#CC1(C)C(N)[NH+]1B[O-]: barrier 9 ± 3 kJ/mol, reaction energy -207 ± 3 kJ/mol


From CC(=N)C(C)C.CCO
- CCOC(C)(N)C(C)C: barrier 163 ± 3 kJ/mol, reaction energy -59 ± 3 kJ/mol  (addition)
- CCC.CCOC(C)=N: barrier 361 ± 3 kJ/mol, reaction energy -27 ± 3 kJ/mol
- CC(=N)CCO.CCC: barrier 447 ± 3 kJ/mol, reaction energy -13 ± 3 kJ/mol


From C=C=N[SiH2]/C(C)=N/CN(C)C
- C=C=N[SiH2]C(=C)[N-]C[NH+](C)C: barrier 151 ± 3 kJ/mol, reaction energy +129 ± 3 kJ/mol  ([1,5] hydrogen shift)
- C=C=N/[SiH]=C(\C)NCN(C)C: barrier 207 ± 3 kJ/mol, reaction energy +73 ± 3 kJ/mol  ([1,3] hydrogen shift)
- C=C=N[SiH2]C.[C-]#[N+]CN(C)C: barrier 262 ± 3 kJ/mol, reaction energy +60 ± 3 kJ/mol


From C=C1OCC(S)C1=C
- C=C1[C@H]2CO[C@]1(C)S2: barrier 187 ± 3 kJ/mol, reaction energy +44 ± 2 kJ/mol
- C=C1OC[C@H]2S[C@@]12C: barrier 206 ± 9 kJ/mol, reaction energy -26 ± 2 kJ/mol
- SC1COC2=C1CC2: barrier 244 ± 2 kJ/mol, reaction energy +101 ± 2 kJ/mol  (ring closure (ring of 4))


From O=[S+]/N=C1/NC(Cl)ON1[O-]
- Cl.O=[S+]/N=c1/ncon1[O-]: barrier 86 ± 3 kJ/mol, reaction energy -5 ± 3 kJ/mol  (loss of hydrogen chloride)
- O=NOC(Cl)NC#[N+]S[O-]: barrier 96 ± 3 kJ/mol, reaction energy +84 ± 3 kJ/mol  (ring opening)
- O=[S+]NC1=NC(Cl)ON1[O-]: barrier 280 ± 9 kJ/mol, reaction energy +66 ± 9 kJ/mol  ([1,3] hydrogen shift)